Computed reactions and barriers (gas phase, no zero-point energy; machine-learned potential, ±0.3 kcal/mol)

reactant: CC[C+:1](C)CC(C)=[O:2]
product: CC[C:1]1(C)CC(C)=[O+:2]1
bonds: formed C1–O2
barrier: 3.0 kcal/mol
reaction energy: -9.6 kcal/mol

reactant: CC([CH2:2][C+:1](C)[CH2:3][CH3:4])=[O:5]
product: CC1=[O+:5][C:1](C)([CH3:4])[CH2:3][CH2:2]1
bonds: broken C1–C2, C3–C4; formed C1–C4, C1–O5, C2–C3
barrier: 34.6 kcal/mol
reaction energy: -32.4 kcal/mol

reactant: CC[C+:2](C)[CH2:1][C:4](=O)[CH3:3]
product: CC[C:2](C)([CH2:1][CH3:3])[C:4]#[O+]
bonds: broken C1–C4, C3–C4; formed C1–C3, C2–C4
barrier: 51.4 kcal/mol
reaction energy: -12.0 kcal/mol